Easiest reactions found, calculated (gas phase, no zero-point energy; products apart; ±0.6 kcal/mol)

# C=CC(CC#N)OC#N
1. N#CC/C=C/CN=C=O; barrier 18 kcal/mol, ΔE -27 kcal/mol  ([3,3] sigmatropic shift)
2. C=C/C=C\C#N.N=C=O; barrier 31 kcal/mol, ΔE -15 kcal/mol  (loss of isocyanic acid)
3. C=C=CCC#N.N=C=O; barrier 46 kcal/mol, ΔE 2 kcal/mol  (loss of isocyanic acid)
4. C=C=NC/C=C/OC#N; barrier 53 kcal/mol, ΔE 31 kcal/mol  ([3,3] sigmatropic shift)